Calculated reactions, lowest barriers found (electronic energies, gas phase; reactants and products apart; closed-shell steps only; machine-learned potential)

{
  "reactant": "NC(O)S.NCC(=O)NO",
  "reactions_kj_mol": [
    {
      "product": "NCC(=O)SC(N)O.NO",
      "barrier": 137,
      "reaction_energy": 26,
      "error": 3
    },
    {
      "product": "NC[C@@](O)(NO)N[C@H](O)S",
      "barrier": 175,
      "reaction_energy": -1,
      "error": 3,
      "type": "addition"
    }
  ]
}

* * *

{
  "reactant": "N#CS[C@@H]1[C@@H]2ON12",
  "reactions_kj_mol": [
    {
      "product": "N#CS/C=N/C=O",
      "barrier": 38,
      "reaction_energy": -327,
      "error": 2
    },
    {
      "product": "N#CS/C=C/N=O",
      "barrier": 132,
      "reaction_energy": -117,
      "error": 9
    },
    {
      "product": "S=C=NC1C=NO1",
      "barrier": 133,
      "reaction_energy": -137,
      "error": 2
    }
  ]
}

* * *

{
  "reactant": "CC=C=C1CC1(N)N",
  "reactions_kj_mol": [
    {
      "product": "C=CC#CC(C)(N)N",
      "barrier": 254,
      "reaction_energy": -75,
      "error": 2
    }
  ]
}

* * *

{
  "reactant": "OC#CC=S",
  "reactions_kj_mol": [
    {
      "product": "O=C=C=CS",
      "barrier": 127,
      "reaction_energy": -75,
      "error": 1,
      "type": "[1,5] hydrogen shift"
    },
    {
      "product": "O=C=CC=S",
      "barrier": 251,
      "reaction_energy": -149,
      "error": 2
    },
    {
      "product": "OC=C=C=S",
      "barrier": 315,
      "reaction_energy": -68,
      "error": 2,
      "type": "[1,3] hydrogen shift"
    },
    {
      "product": "OC1=C2SC12",
      "barrier": 337,
      "reaction_energy": 138,
      "error": 1
    }
  ]
}